Calculated reactions, lowest barriers found (electronic energies, gas phase; products apart; closed-shell steps only)

From C=C1C[C@@H]2C[C@@]1(N)C2
→ C=CCC(=C)C(=C)N: barrier 57 ± 2 kcal/mol, ΔE = 3 ± 1 kcal/mol
→ C=C1CC(C)CC1=N: barrier 81 ± 1 kcal/mol, ΔE = -18 ± 1 kcal/mol
→ C=C(C)C1(N)C=CC1: barrier 84 ± 2 kcal/mol, ΔE = 16 ± 1 kcal/mol
→ C=CCC1CC(=N)C1: barrier 98 ± 1 kcal/mol, ΔE = 7 ± 1 kcal/mol

From N[C@H]1C=CC[C@@]1(S)Br
→ NC1C=CC[C-]1[SH+]Br: barrier 35 ± 1 kcal/mol, ΔE = 25 ± 1 kcal/mol  ([1,2] shift of a group)
→ Br.NC1C=CCC1=S: barrier 40 ± 1 kcal/mol, ΔE = 14 ± 1 kcal/mol  (loss of hydrogen bromide)
→ C/C=C\C(N)C(=S)Br: barrier 83 ± 1 kcal/mol, ΔE = 13 ± 1 kcal/mol

From CCN(CC)C(C)(C)CS
→ C=S.CCN(CC)C(C)C: barrier 74 ± 1 kcal/mol, ΔE = 27 ± 1 kcal/mol
→ C.CCN(CC)/C(C)=C/S: barrier 96 ± 1 kcal/mol, ΔE = 13 ± 1 kcal/mol  (loss of methane)

From C/C=N/C(NO)OCN
→ CC/N=C/NO.NC=O: barrier 43 ± 1 kcal/mol, ΔE = -9 ± 1 kcal/mol
→ CC=N.NCO/C=N/O: barrier 52 ± 1 kcal/mol, ΔE = 7 ± 1 kcal/mol
→ C/C=N/C=N\O.NCO: barrier 53 ± 1 kcal/mol, ΔE = 6 ± 1 kcal/mol
→ C[C@H]1N[C@H](OCN)NO1: barrier 59 ± 1 kcal/mol, ΔE = -11 ± 1 kcal/mol
→ C/C=N/C(=N)OCN.O: barrier 63 ± 1 kcal/mol, ΔE = -39 ± 1 kcal/mol  (loss of water)
→ C=CNC(NO)OCN: barrier 71 ± 1 kcal/mol, ΔE = 3 ± 1 kcal/mol  ([1,3] hydrogen shift)
→ C/C=N/COCN.N=O: barrier 103 ± 1 kcal/mol, ΔE = 34 ± 2 kcal/mol

From C=C/C(C(=C)C)=C(\C=O)P[SiH3]
→ C=C(C)/C(=C/C)C(=C=O)P[SiH3]: barrier 32 ± 1 kcal/mol, ΔE = -3 ± 1 kcal/mol  ([1,5] hydrogen shift)
→ C=C(C)C1=CCC(=O)C1P[SiH3]: barrier 41 ± 1 kcal/mol, ΔE = -24 ± 1 kcal/mol
→ C=CC(=C(C)C)/C(C=O)=P/[SiH3]: barrier 49 ± 2 kcal/mol, ΔE = 0 ± 1 kcal/mol  ([1,5] hydrogen shift)

From C=CC1C(=C(C)C)C1(C)C
→ C=C(C)C(/C=C/C)=C(C)C: barrier 45 ± 1 kcal/mol, ΔE = -17 ± 1 kcal/mol
→ C=C/C=C(\C(=C)C)C(C)C: barrier 50 ± 2 kcal/mol, ΔE = -15 ± 1 kcal/mol
→ C/C=C1/C(=C(C)C)C1(C)C: barrier 84 ± 1 kcal/mol, ΔE = 5 ± 1 kcal/mol  ([1,3] hydrogen shift)
→ C.C=CC1C(C)=C1C(=C)C: barrier 95 ± 1 kcal/mol, ΔE = 29 ± 1 kcal/mol  (loss of methane)

From C#COC1C=CC1
→ O=C=CC1C=CC1: barrier 22 ± 1 kcal/mol, ΔE = -39 ± 1 kcal/mol  ([3,3] sigmatropic shift)
→ C#CO/C=C/C=C: barrier 30 ± 1 kcal/mol, ΔE = -10 ± 1 kcal/mol  (ring opening)
→ C1=CC=C1.C=C=O: barrier 49 ± 1 kcal/mol, ΔE = 20 ± 1 kcal/mol  (loss of ketene)

From CN1C(=O)CC=C1CC=S
→ CN1C(=O)C=C[C@]12C[C@H]2S: barrier 49 ± 1 kcal/mol, ΔE = 8 ± 1 kcal/mol
→ C[N+]1=C(CC=S)CC=C1[O-]: barrier 52 ± 1 kcal/mol, ΔE = 30 ± 1 kcal/mol  ([1,2] hydrogen shift)
→ C/N=C(/C=C\C=O)CC=S: barrier 55 ± 1 kcal/mol, ΔE = 36 ± 1 kcal/mol
→ Cn1c(O)ccc1CC=S: barrier 73 ± 1 kcal/mol, ΔE = 9 ± 1 kcal/mol  ([1,3] hydrogen shift)

From C/C=C/C(C)(C=O)/N=C/N
→ C/C=C/C(C)(C=O)NC=N: barrier 47 ± 1 kcal/mol, ΔE = -1 ± 1 kcal/mol  ([1,3] hydrogen shift)
→ CC[C@H]1N(C=N)[C@@]1(C)C=O: barrier 78 ± 1 kcal/mol, ΔE = 12 ± 1 kcal/mol

From C[B-](C)(S)C1=[NH+]CC1(C)C
→ C[B-](C)([SH2+])C1=NCC1(C)C: barrier 17 ± 1 kcal/mol, ΔE = 16 ± 1 kcal/mol  ([1,4] hydrogen shift)
→ C[B-]1(C)SC12[NH2+]CC2(C)C: barrier 29 ± 1 kcal/mol, ΔE = 8 ± 1 kcal/mol
→ CB(C)S.C[C@]12CN[C@H]1C2: barrier 60 ± 1 kcal/mol, ΔE = 24 ± 1 kcal/mol
→ CB(C)C(=S)NCC(C)C: barrier 62 ± 1 kcal/mol, ΔE = -16 ± 1 kcal/mol

From CC1=CSCC=C2CC12
→ C=C[C@]12C[C@H]1[C@]2(C)C=S: barrier 38 ± 1 kcal/mol, ΔE = 19 ± 1 kcal/mol  ([3,3] sigmatropic shift)
→ C/C=C1/C/C1=C(\C)C=S: barrier 96 ± 1 kcal/mol, ΔE = 14 ± 1 kcal/mol
→ C=C=C1C[C@H]1[C@@H](C)C=S: barrier 97 ± 1 kcal/mol, ΔE = 27 ± 1 kcal/mol

From CCN(C)C(C)(CN)CCS
→ C=S.CCN(C)C(C)(C)CN: barrier 92 ± 1 kcal/mol, ΔE = 25 ± 1 kcal/mol
→ C=N.CCN(C)C(C)CCS: barrier 99 ± 1 kcal/mol, ΔE = 20 ± 1 kcal/mol